Computed activation energies (electronic energies, gas phase; relative to separate molecules; closed-shell steps only)

NC1(Br)CCOC1=O
  Br.N=C1CCOC1=O   barrier 25.7 ± 0.6 kcal/mol  (loss of hydrogen bromide)
  Br.NC1=CCOC1=O   barrier 70.8 ± 0.6 kcal/mol  (loss of hydrogen bromide)
  N=C(Br)CCO.[C-]#[O+]   barrier 76.9 ± 0.6 kcal/mol  (loss of carbon monoxide)
  NC(Br)(C=O)CC=O   barrier 87.7 ± 0.6 kcal/mol


C/C(CO)=N\C(C)N
  CC(=N)CO.CC=N   barrier 60.7 ± 0.6 kcal/mol
  C/C=N\C(C)N.C=O   barrier 106.3 ± 0.6 kcal/mol  (loss of formaldehyde)


C/N=C\OP.N=C1S[C@@H]2S[C@H]12
  C/N=C\OPS[C@@H]1S[C@@H]1C=N   barrier 45.7 ± 0.8 kcal/mol


CC1CN(C)NN(C)C1
  C=NCC(C)CN(C)N   barrier 76.8 ± 0.6 kcal/mol
  C.C=NCC(C)CN=N   barrier 84.0 ± 0.6 kcal/mol  (loss of methane)
  C=[NH+]CC(C)CN(C)[NH-]   barrier 89.4 ± 0.6 kcal/mol


BCB(O)C#C.CC#CSCC
  BCB(O)c1c[s+](CC)[c-]c1C   barrier 27.6 ± 0.8 kcal/mol  ([3+2] cycloaddition)
  BCB(O)/C=C/C(=C=C)SCC   barrier 30.7 ± 0.8 kcal/mol  (addition)
  BCB(C#C)O/C(=C/C)SCC   barrier 43.1 ± 0.9 kcal/mol  (addition)
  BCB(C#C)O/C(C)=C/SCC   barrier 59.0 ± 0.9 kcal/mol  (addition)


C=CC(C)(CC(O)=S)N=O
  C=CC(C)(CC(=O)S)N=O   barrier 29.1 ± 0.7 kcal/mol  ([1,3] hydrogen shift)
  C=C(O)SC/C=C(/C)N=O   barrier 35.3 ± 0.7 kcal/mol  ([3,3] sigmatropic shift)
  C=CC1(C)C=C(O)SN1O   barrier 41.4 ± 0.7 kcal/mol
  C=C/C(C)=N/OSC(=C)O   barrier 44.2 ± 0.7 kcal/mol  ([3,3] sigmatropic shift)
  C[C@@H]1SC(=O)C[C@@]1(C)N=O   barrier 45.3 ± 0.7 kcal/mol
  C[C@@H]1OC(=S)C[C@@]1(C)N=O   barrier 52.6 ± 0.7 kcal/mol
  C=C(O)S.C=CC(=C)N=O   barrier 54.6 ± 0.7 kcal/mol


C=C(C)C1(O)C=N1
  C=C(C)C(=O)C=N   barrier 23.6 ± 2.1 kcal/mol
  C=C(C)C(O)C#N   barrier 40.6 ± 0.5 kcal/mol
  [CH]/N=C(/O)C(=C)C   barrier 41.6 ± 0.5 kcal/mol  (ring opening)
  CC1(C)OC12C=N2   barrier 70.9 ± 0.5 kcal/mol


CC#CSCC.O=CC1C=C1S
  C=C=C(SCC)[C@@]1(S)C[C@@H]1C=O   barrier 25.0 ± 0.8 kcal/mol  (addition)